Calculated reactions (gas phase, no zero-point energy; machine-learned potential, ±0.6 kcal/mol)

**N#CCC(=O)CC(=O)O**
* C=C(O)CC#N.O=C=O, Ea = 30.9 kcal/mol  (loss of carbon dioxide)
* N#CC/C(O)=C\C(=O)O, Ea = 62.5 kcal/mol  ([1,3] hydrogen shift)
* N#C/C=C(/O)CC(=O)O, Ea = 63.4 kcal/mol  ([1,3] hydrogen shift)
* N#CCC(=O)C=C(O)O, Ea = 64.0 kcal/mol  ([1,3] hydrogen shift)
* C=C=N.O=C=CC(=O)O, Ea = 67.1 kcal/mol